Calculated reaction energies (gas phase, electronic energies; relative to separate molecules; products apart, ions in contact; closed-shell steps only; from a machine-learned potential, ±0.03 eV)

C/[S+]=C(/CC1CCC1)O[BH-](C)C

| product | reaction energy (eV) | kind |
|---|---|---|
| CC1CCC1.CSC(=O)B(C)C | 0.15 |  |
| CBC.CSC(=O)[C@@H]1C[C@H](C)C1 | 0.26 |  |

FC(=S)C(=S)OC1C=C1

| product | reaction energy (eV) | kind |
|---|---|---|
| O=C(SC1C=C1)C(F)=S | -0.36 | [3,3] sigmatropic shift |
| FC1=C2O[C@@H]3[C@H](S1)[C@@H]3S2 | -0.06 |  |
| F[C@]12S[C@H]1C=COC2=S | -1.92 |  |
| FC(=S)[C@]12OC=C[C@H]1S2 | -1.79 |  |
| FC(=S)C1C=C1.O=C=S | -1.10 |  |

C[C@H]1S[C@]1(F)Cl.ClC1=NNC1

| product | reaction energy (eV) | kind |
|---|---|---|
| C[C@@H](S)[C@@](F)(Cl)N1CC(Cl)=N1 | -1.27 |  |
| C[C@H]1N2NC[C@]2(Cl)S[C@]1(F)Cl | -1.40 |  |

C=C(ON)C(=O)CO

| product | reaction energy (eV) | kind |
|---|---|---|
| C=C1ONC1(O)CO | 0.50 |  |
| CC1(ON)OCC1=O | 0.28 |  |
| C=C=C(O)CO.N=O | 2.39 |  |
| C=C(ON)/C(O)=C\O | 0.44 | [1,3] hydrogen shift |
| C=C(C=O)ON.C=O | 1.10 | loss of formaldehyde |

CC1=NB(O)OC12C=N2

| product | reaction energy (eV) | kind |
|---|---|---|
| [C-]#[N+]C1OB(O)N=C1C | -0.54 |  |
| CC1=NB(O)OC1C#N | -1.40 |  |
| CC1=NB(O)N=CC1=O | -0.40 |  |
| C=C1NB(O)OC12C=N2 | -0.20 | [1,3] hydrogen shift |

CN1C[C@H](Br)O[C@@H]1N

| product | reaction energy (eV) | kind |
|---|---|---|
| CN1[C@@H](N)OC[C@H]1Br | -0.09 |  |
| C[NH+](C=N)CC=O.[Br-] | 0.70 | loss of bromide |
| CNCC(Br)OC=N | 0.52 |  |
| CN1CCOC1=[NH2+].[Br-] | -0.44 | loss of bromide |